Ring closure (ring of 4), calculated barrier and reaction energy (gas phase, electronic energies; closed-shell steps only)

(barrier, reaction energy; kcal/mol)
- CSC(=O)/C=C/CO → CSC1=CC(CO)O1: 55.3 ± 0.6, +33.0 ± 0.6
- CC(=O)C(=O)/C=C/CO → CC(=O)C1=CC(CO)O1: 49.2 ± 0.4, +23.6 ± 0.4
- C=C/C(CF)=C(/S)OC → COC1(S)CC=C1CF: 47.9 ± 0.6, +8.6 ± 0.6
- C=C(S)N=C=C(C)S → C/C(S)=C1\CC(S)=N1: 33.0 ± 0.6, -9.2 ± 0.6
- C=C(O)/C=C/C → CC1C=C(O)C1: 45.3 ± 0.3, +10.4 ± 0.2
- C=C(OC)C(N)=C=C(C)C → COC1=C(N)C(=C(C)C)C1: 33.9 ± 0.7, -6.1 ± 0.7